Isomers, calculated energies in kJ/mol (electronic energies, gas phase; best shapes found; from a machine-learned potential)

CN(C)CC(C(=O)O)[N+](=O)[O-]  0
CN(C)CC(ON=O)C(=O)O  5 ± 3
CN(C)C/C(C(=O)O)=[N+](\[O-])O  49 ± 3
C[N+](C)([O-])CC(N=O)C(=O)O  158 ± 3
C=[N+](C)CC(C(=O)O)N([O-])O  244 ± 9

---

C/C(=C/N)C[SiH3]  0
C=C([SiH3])C(C)N  20 ± 2
C[C@]1([SiH3])C[C@@H]1N  51 ± 2
CC(=[SiH2])CCN  114 ± 2
C[C@]1([SiH3])[CH-][C@@H]1[NH3+]  342 ± 2

---

C/C(N)=C(\Cl)C(=S)CC(C)F  0
CC(=N)/C(Cl)=C(\S)CC(C)F  39 ± 3
C/C(N)=C(Cl)/C(S)=C/C(C)F  52 ± 3

---

C[BH2-]O/C(=[NH+]\C)OC(F)(F)F  0
CBOC(C)NOC(F)(F)F  4 ± 3
C[BH2-]O/C(C)=[NH+]\OC(F)(F)F  143 ± 3

---

CC1(C)CNP1Br  0
CC(C)=CNPBr  16 ± 2
C=C(C)CNPBr  30 ± 2
CC(C)(C=N)PBr  50 ± 2

---

CPC(C(O)=S)C(C)C  0
CPC(=O)C(S)C(C)C  22 ± 3
CPC(=S)C(O)C(C)C  44 ± 3
C/P=C(\O)C(S)C(C)C  51 ± 3
CP[C@]1(O)S[C@H]1C(C)C  54 ± 3
CP/C(O)=C(\S)C(C)C  68 ± 3

---

C=C1CCC12CP2C  0
C=C1CC=C1CPC  15 ± 2
C=C=C(C=C)CPC  40 ± 2
CPCC1=CC=C1C  154 ± 2

---

CC1=C[Si@H]2C[C@H]2C(=S)N=C1  0
C=C1C2=N[C@]23CC[SiH2][C@H]1S3  123 ± 3
C[C@]12C3=N[C@]34CC[Si@H]1[C@H]2S4  140 ± 3
CC1=C=NC2=CC[SiH2]C1S2  157 ± 3

---

C=C(NC)SC(=N)N  0
C/[NH+]=C(/C)SC(=N)[NH-]  120 ± 2
C/[NH+]=C(\C)SC(=N)[NH-]  131 ± 2

---

CCC1(Cl)CN=C(N)N1  0
C[C@H]1NC(N)=NC[C@@H]1Cl  4 ± 3
C/C(Cl)=C/CN=C(N)N  65 ± 3
C/C=C(\Cl)CN=C(N)N  69 ± 3
C/C=C(\Cl)C/N=C(\[NH-])[NH3+]  218 ± 3